[1,3] hydrogen shift: 6 computed examples (gas phase, no zero-point energy; closed-shell steps only; machine-learned potential, ±0.7 kcal/mol)

barrier, reaction energy in kcal/mol
CSCN(C)C(S)CO>>CSC[NH+](C)C([S-])CO  29.3  9.7
C/C=N\PSC(C)=O>>C=C(O)SP/N=C\C  72.2  17.1
COP(=O)(O)OCC(F)F>>C[OH+]P(=O)([O-])OCC(F)F  42.2  29.6
C[C@@H]1CN(C)C(=S)[C@H](F)N1>>CC1CN(C)C(S)=C(F)N1  68.0  19.1
C=C(O)C(C)(CN)CCC>>CCCC(C)(CN)C(C)=O  57.6  -11.5
C=C=C(O)/N=C(/C)O>>C=C=C(O)NC(=C)O  71.2  16.6